Calculated relative energies of isomers, kcal/mol (gas phase, no zero-point energy; best shapes found; ±0.7 kcal/mol)

isomer,energy
CSC(C)C(=N)CC(C)C,0
CS/C(C)=C(/N)CC(C)C,1
CS[C@]1(C)C[C@H](C)C[C-]1[NH3+],52